Isomers, calculated energies in eV (gas phase, no zero-point energy; best shapes found; machine-learned potential, ±0.02 eV)

CSCC(=O)O/N=C/C(C)=O  0.00
C=C(O)/C=N/OC(=O)CSC  0.27
CS/C=C(\O)O/N=C/C(C)=O  0.76

---

C=NOC(=O)COC  0.00
COCC(=O)CN=O  0.85
C=NO/C(O)=C\OC  1.00

---

C=C/C(=C\O)C(=O)CNO  0.00
O/C=C1\C[C@@H]2ONC[C@]12O  0.31
O/C=C1\C=CC1(O)CNO  0.95
OC=C=C/C=C(/O)CNO  0.97

---

C[C@@]1(N)C[C@@H](N)C=N1  0.00
C=C(N)CNC(C)=N  0.08
CC1(N)C=C(N)CN1  0.12
C=C(N)C/N=C(\C)N  0.21
C=C(N)N1CC1(C)N  1.10